Calculated start, saddle point and product (gas phase, no zero-point energy; from a machine-learned potential, ±0.6 kcal/mol)

C/N=C(/C)C1=COO1 → C/N=C(/C)C=O.[C-]#[O+] (loss of carbon monoxide)

Start (Å)
C -1.823 0.126 1.375
N -1.565 -0.293 0.003
C -0.375 -0.219 -0.450
C -0.092 -0.628 -1.868
C 0.801 0.248 0.264
C 2.117 0.410 0.074
O 2.327 0.924 1.344
O 0.878 0.752 1.579
H -1.629 1.191 1.506
H -1.205 -0.420 2.090
H -2.868 -0.064 1.605
H 0.210 0.237 -2.459
H 0.716 -1.359 -1.909
H -0.992 -1.058 -2.294
H 2.909 0.280 -0.638

Saddle point (Å), 58.0 kcal/mol above the start
C -1.702 -0.207 1.412
N -1.407 -0.505 0.016
C -0.278 -0.212 -0.486
C 0.028 -0.540 -1.919
C 0.829 0.478 0.212
C 2.002 1.172 -0.169
O 2.143 1.539 1.158
O 0.866 0.849 1.548
H -1.513 0.837 1.661
H -1.101 -0.830 2.075
H -2.749 -0.427 1.592
H 0.363 0.345 -2.456
H 0.825 -1.283 -1.981
H -0.869 -0.941 -2.378
H 1.973 -0.147 -0.067

Product (Å), -80.1 kcal/mol from the start
C -1.960 -0.331 1.357
N -1.551 -0.359 -0.039
C -0.323 -0.412 -0.370
C 0.065 -0.459 -1.819
C 0.844 -0.458 0.582
C 2.480 2.311 -0.281
O 2.994 3.116 0.316
O 0.824 -0.063 1.724
H -1.900 0.690 1.731
H -1.345 -0.952 2.006
H -2.996 -0.655 1.407
H 0.714 0.380 -2.069
H 0.620 -1.372 -2.036
H -0.827 -0.427 -2.435
H 1.770 -0.877 0.148

Changing bonds at start, saddle and product (Å; atoms numbered as listed): C5–C6 1.34, 1.42, 3.33; C6–H15 1.07, 1.32, 3.29; O7–O8 1.48, 1.50, 4.10; C5–H15 2.29, 1.33, 1.11